Isomers, calculated energies in kcal/mol (electronic energies, gas phase; best shapes found; from a machine-learned potential, ±0.6 kcal/mol)

| isomer | energy |
|---|---|
| CC1=C(F)N(O)CC1=O | 0 |
| CC(=C=NO)C(=O)CF | 27 |
| CC(/C(F)=N/O)=C1/CO1 | 38 |

| isomer | energy |
|---|---|
| CC1(C)CNC1(C)F | 0 |
| C=C(F)C(C)(N)CC | 1 |
| C=C(F)C(C)(C)CN | 2 |

| isomer | energy |
|---|---|
| C[C@H]1O[C@H](N)C[C@@H]1F | 0 |
| CC(=O)C(F)CCN | 3 |
| C[C@H]1ONCC[C@@H]1F | 34 |
| C/C=C(\F)CCNO | 46 |
| CC1C(F)CC[NH+]1[O-] | 51 |
| C=CC(F)CCNO | 52 |

| isomer | energy |
|---|---|
| C=C/C=C\C(=C)C(C)(F)CBr | 0 |
| C=C/C=C/[C@]1(C)[C@@H](Br)[C@@]1(C)F | 10 |
| C=C=C/C=C(\C)C(C)(F)CBr | 11 |
| C=C=C[C@H]1[C@H](Br)[C@](C)(F)[C@@H]1C | 13 |

| isomer | energy |
|---|---|
| CCC1(NN)COCO1 | 0 |
| CC/C(COCO)=N\N | 1 |
| CC/C(COCO)=N/N | 2 |
| CC/C(=C\OCO)NN | 12 |
| C/C=C(/COCO)NN | 13 |

| isomer | energy |
|---|---|
| OC1=C(O)CC(P)=C1 | 0 |
| CC(=O)C(O)C#CP | 19 |
| C=C1O/C(=C/P)C1O | 29 |
| C=C(O)C(O)C#CP | 32 |
| CC(=[OH+])C(O)C#C[PH-] | 57 |